Lowest calculated barriers found (gas phase, no zero-point energy; products apart; closed-shell steps only)

reactant: CCC[C@](C)(N)[C@@H](C)N
product: C=CC(C)(N)CCC.N
barrier: 3.26 ± 0.03 eV
reaction energy: 0.70 ± 0.03 eV

reactant: CCC[C@](C)(N)[C@@H](C)N
product: C=C(CCC)C(C)N.N
barrier: 3.26 ± 0.03 eV
reaction energy: 0.73 ± 0.03 eV

reactant: CCC[C@](C)(N)[C@@H](C)N
product: CCC/C(C)=C(/C)N.N
barrier: 3.36 ± 0.03 eV
reaction energy: 0.48 ± 0.03 eV

reactant: CCC[C@](C)(N)[C@@H](C)N
product: C=CC.C[C-]([NH3+])C(C)N
barrier: 3.78 ± 0.03 eV
reaction energy: 3.48 ± 0.03 eV

reactant: CCC[C@](C)(N)[C@@H](C)N
product: C.CCCC(C)(N)C=N
barrier: 3.92 ± 0.09 eV
reaction energy: 0.64 ± 0.03 eV

reactant: CCC[C@](C)(N)[C@@H](C)N
product: CC(=N)C(C)N.CCC
barrier: 4.27 ± 0.03 eV
reaction energy: 0.67 ± 0.03 eV